Lowest calculated barriers found (gas phase, no zero-point energy; reactants and products apart; machine-learned potential)

C/C(CO)=C(\Cl)C(=C=O)CN
1. CC(=C/O)/C(Cl)=C(\C=O)CN; barrier 34.7 ± 0.8 kcal/mol, ΔE -5.7 ± 0.8 kcal/mol
2. C=C(CO)C1(Cl)C(O)=C1CN; barrier 70.3 ± 0.8 kcal/mol, ΔE 35.1 ± 0.8 kcal/mol


C[C@@H]1CC=N[C@H](O)C1
1. CC(CC=N)CC=O; barrier 43.7 ± 0.6 kcal/mol, ΔE 10.9 ± 0.6 kcal/mol
2. CC1C=CN=CC1.O; barrier 72.4 ± 0.6 kcal/mol, ΔE 16.2 ± 0.6 kcal/mol
3. CC(C)C/C=N\C=O; barrier 89.4 ± 0.6 kcal/mol, ΔE 8.1 ± 0.6 kcal/mol
4. [C-]#[N+]C(O)CC(C)C; barrier 92.5 ± 0.6 kcal/mol, ΔE 20.9 ± 0.6 kcal/mol


C#CC(/C=C\C)=C\C(C)=O
1. C/C=C\C1=C=COC(C)=C1; barrier 25.8 ± 0.4 kcal/mol, ΔE 14.8 ± 0.4 kcal/mol
2. C#C/C(=C/C=C)CC(C)=O; barrier 36.9 ± 0.4 kcal/mol, ΔE -2.5 ± 0.4 kcal/mol
3. CC=C=C(C=C=O)/C=C\C; barrier 76.8 ± 0.4 kcal/mol, ΔE 3.1 ± 0.4 kcal/mol


CC1=C(S)CO1.NC1=NS1
1. C[C@@]1([C@]2(N)NS2)OCC1=S; barrier 19.0 ± 0.7 kcal/mol, ΔE -30.3 ± 0.7 kcal/mol


FSC1=CC1Br.N/C(=C\O)CBr
1. N=C(CBr)[C@@H](O)[C@]1(SF)C[C@H]1Br; barrier 15.3 ± 0.8 kcal/mol, ΔE -44.2 ± 0.8 kcal/mol
2. N=C(CBr)[C@@H](O)[C@@]1(SF)C[C@@H]1Br; barrier 24.4 ± 0.8 kcal/mol, ΔE -43.2 ± 0.8 kcal/mol


C[C@@H]1O[Si@@H]1Br.OC1C=C1CCl
1. C[C@H](O[Si@@H](O)Br)[C@H]1C=C1CCl; barrier 12.0 ± 0.8 kcal/mol, ΔE -84.7 ± 0.8 kcal/mol
2. C[C@@H]1O[Si@H](Br)[C@]2(CCl)[C@H]1[C@H]2O; barrier 17.3 ± 0.8 kcal/mol, ΔE -90.4 ± 0.8 kcal/mol
3. C[C@@H]1C=C(CCl)[C@@H](O)O[Si@@H]1Br; barrier 38.0 ± 0.8 kcal/mol, ΔE -100.2 ± 0.8 kcal/mol


O=C1C2=CCC=C(CN=S)C12
1. O=C=C1C=C(CN=S)[C@@H]2C[C@H]12; barrier 4.3 ± 2.1 kcal/mol, ΔE -25.5 ± 2.1 kcal/mol
2. O=C1[C@@H]2[C@@]3(CN=S)CC=C[C@@]123; barrier 59.7 ± 2.1 kcal/mol, ΔE -8.6 ± 2.1 kcal/mol


C=C1CC(=O)NC1C
1. C=C1CC(O)=NC1C; barrier 51.0 ± 0.6 kcal/mol, ΔE 11.1 ± 0.6 kcal/mol
2. C=C1C=C(O)NC1C; barrier 72.8 ± 0.6 kcal/mol, ΔE 19.7 ± 0.6 kcal/mol
3. C=C1C=C([O-])[NH2+]C1C; barrier 76.2 ± 0.6 kcal/mol, ΔE 30.6 ± 0.6 kcal/mol
4. C/C=C1/COC(=N)C1; barrier 79.6 ± 0.6 kcal/mol, ΔE 18.3 ± 0.6 kcal/mol
5. C=CC(=C)CC(N)=O; barrier 86.0 ± 0.6 kcal/mol, ΔE 10.3 ± 0.6 kcal/mol
6. C=C(CC=O)C(C)=N; barrier 88.9 ± 0.6 kcal/mol, ΔE 25.3 ± 0.6 kcal/mol
7. C[C@@H]1N2C(=O)C[C@]12C; barrier 92.9 ± 0.6 kcal/mol, ΔE 37.4 ± 0.6 kcal/mol
8. C=C(C)C(C)N=C=O; barrier 102.0 ± 0.6 kcal/mol, ΔE 10.9 ± 0.6 kcal/mol


C=CCC1NS1.C[SiH2]CC=S
1. C[SiH2]CCSC/C=C/C1NS1; barrier 24.5 ± 0.8 kcal/mol, ΔE -20.7 ± 0.8 kcal/mol
2. C[SiH2]/C=C/SCCCC1NS1; barrier 28.2 ± 0.8 kcal/mol, ΔE -21.9 ± 0.8 kcal/mol


CCC(O)N(O)C=O
1. CCC=O.O/C=N/O; barrier 29.2 ± 0.6 kcal/mol, ΔE 21.9 ± 0.6 kcal/mol
2. C/C=C/O.O/C=N/O; barrier 60.1 ± 0.6 kcal/mol, ΔE 30.6 ± 0.6 kcal/mol
3. CC[C@@H]1O[C@@H](O)N1O; barrier 65.7 ± 0.6 kcal/mol, ΔE 21.0 ± 0.6 kcal/mol
4. CCC(=O)NC=O.O; barrier 67.2 ± 0.6 kcal/mol, ΔE -43.2 ± 0.6 kcal/mol
5. CC/C(O)=N/C=O.O; barrier 73.6 ± 0.6 kcal/mol, ΔE -33.4 ± 0.6 kcal/mol
6. CCC(O)N=C=O.O; barrier 82.2 ± 0.6 kcal/mol, ΔE -31.5 ± 0.6 kcal/mol


C/N=C(\Br)SC.ClC1=CC12CS2
1. C=N[C@@](Br)(SC)[C@]1(Cl)C[C@@]12CS2; barrier 26.7 ± 0.8 kcal/mol, ΔE -38.0 ± 0.8 kcal/mol
2. C=N[C@@](Br)(SC)[C@@]1(Cl)C[C@@]12CS2; barrier 29.1 ± 0.8 kcal/mol, ΔE -36.5 ± 0.8 kcal/mol
3. C=N[C@@](Br)(SC)[C@H]1[C@H](Cl)[C@]12CS2; barrier 33.9 ± 0.9 kcal/mol, ΔE -40.9 ± 0.8 kcal/mol
4. C/N=C(\Br)SCC1(CS)C=C1Cl; barrier 47.2 ± 0.8 kcal/mol, ΔE -27.8 ± 0.8 kcal/mol


FC1=C(Br)C1.NC(O)=C=C=S
1. NC(=O)C(=C=S)[C@@]1(F)C[C@@H]1Br; barrier 3.6 ± 0.8 kcal/mol, ΔE -75.2 ± 0.8 kcal/mol
2. N=C(O)C(=C=S)[C@@]1(F)C[C@@H]1Br; barrier 13.0 ± 0.8 kcal/mol, ΔE -60.3 ± 0.8 kcal/mol
3. N[C@@]1(O)C#CS[C@]2(F)C[C@@]21Br; barrier 22.8 ± 0.8 kcal/mol, ΔE -17.3 ± 0.8 kcal/mol